Easiest reactions found, calculated (electronic energies, gas phase; reactants and products apart; closed-shell steps only; from a machine-learned potential)

C=C(C)CCSCC
* C=C.C=C(C)CCS, ΔE 24.4 ± 0.6 kcal/mol   Ea = 76.3 ± 0.6 kcal/mol  (loss of ethylene)
* C[C@H]1CCS[C@H](C)C1, ΔE -21.3 ± 0.6 kcal/mol   Ea = 95.7 ± 0.6 kcal/mol

* * *

O=C1OC[SiH2]1.S=C1COC1=S
* O=C1OC[SiH]1SC1=C(S)CO1, ΔE -32.2 ± 0.8 kcal/mol   Ea = 15.9 ± 0.8 kcal/mol  (addition)
* O=C1OC[SiH]1SC1=C(S)OC1, ΔE -30.1 ± 0.8 kcal/mol   Ea = 21.0 ± 0.8 kcal/mol  (addition)

* * *

C#CC1=NC(C)(S)C=C1
* C#CC1=CC(S)C(C)=N1, ΔE -1.3 ± 0.6 kcal/mol   Ea = 25.4 ± 0.6 kcal/mol  ([1,5] shift of a group)
* C#CC1=C[C@H]2S[C@@]2(C)N1, ΔE -0.3 ± 0.6 kcal/mol   Ea = 29.9 ± 0.6 kcal/mol
* C#CC1=CC(C)C(S)=N1, ΔE -2.5 ± 0.6 kcal/mol   Ea = 41.3 ± 0.6 kcal/mol  ([1,5] shift of a group)
* C#Cc1ccc(S)n1C, ΔE -12.2 ± 0.6 kcal/mol   Ea = 52.0 ± 0.7 kcal/mol  ([1,5] shift of a group)

* * *

CC(Br)=C=O.CN1COC1N
* CN1C[C@](C)(Br)C(=O)O[C@H]1N, ΔE -65.0 ± 0.8 kcal/mol   Ea = 33.4 ± 0.8 kcal/mol

* * *

O[C@H]1CS[C@@]12O[Si@@H]2F
* O=C1[C@@H](O)CS[Si@H]1F, ΔE -28.5 ± 0.6 kcal/mol   Ea = 39.3 ± 0.6 kcal/mol
* F[Si@H]1O[C@]12C=CS2.O, ΔE 21.4 ± 0.6 kcal/mol   Ea = 76.9 ± 0.6 kcal/mol  (loss of water)
* CS[C@]1(C=O)O[Si@@H]1F, ΔE -3.3 ± 0.6 kcal/mol   Ea = 84.7 ± 0.6 kcal/mol

* * *

C/C=C/C=C(/C)CO
* C=C(C)/C=C\C(C)O, ΔE 1.9 ± 0.3 kcal/mol   Ea = 58.5 ± 0.4 kcal/mol  ([1,5] shift of a group)
* CCC1C=C(C)CO1, ΔE -8.2 ± 0.3 kcal/mol   Ea = 59.7 ± 0.3 kcal/mol
* C/C=C/CC1(C)CO1, ΔE 11.6 ± 0.3 kcal/mol   Ea = 70.9 ± 0.3 kcal/mol